[3,3] sigmatropic shift, calculated reaction energy and barrier (electronic energies, gas phase)

(reaction energy, barrier; eV)
C=C=NNC#CO | N#CCC(O)=C=N | -2.99 ± 0.02 | 0.46 ± 0.02
N/C=C1\OC1(F)C=C=O | NC1C(=O)C=C(F)C1=O | -2.16 ± 0.03 | 0.62 ± 0.03
C=C=NN(C)C(=C)N=C | C=N/C(CCC#N)=N/C | -2.42 ± 0.03 | 0.69 ± 0.03
C=C[C@H]1C(=S)[C@@H]1CCl | ClC/C=C1\C=CCS1 | -1.71 ± 0.02 | 0.91 ± 0.03
C=C(C)CC(=O)C#COC | C=C(C)CC(=C=C=O)OC | -0.82 ± 0.02 | 1.00 ± 0.02
O=N[C@H]1[SiH2]C(=S)[C@@H]1O | O/C=C1\[SiH2]C=NOS1 | -0.70 ± 0.02 | 1.33 ± 0.02
C=NC(C=C=CC)CN | C#CC(C)C/N=C/CN | -0.07 ± 0.03 | 1.41 ± 0.03
C=CC(C)N(N)C#N | C/C=C/CN=C=NN | 0.44 ± 0.02 | 1.62 ± 0.02
C=NOC(C)C#CC | CC=C=C(C)CN=O | 0.24 ± 0.02 | 1.68 ± 0.02
CNC1(C=O)CC=CS1 | CNC1=COC(C=S)C1 | 0.74 ± 0.03 | 1.80 ± 0.03
C[C@]12CO[C@H](OC1=S)C2=N | CC12COC=C1NSC2=O | 0.19 ± 0.03 | 1.80 ± 0.09
C=C(C)OC(C)C(C)=O | C/C=C(\C)OCC(C)=O | 0.19 ± 0.02 | 2.23 ± 0.02